Calculated barriers (gas phase, electronic energies; relative to separate molecules; closed-shell steps only; from a machine-learned potential)

C=C(F)C(=[NH:1])[OH:2].NCC([PH2:3])=[S:4]>>C=C(F)C([NH2:1])=[O:2].NCC(=[PH:3])[SH:4]
broken O2–H5, P3–H6; formed N1–H6, H5–S4
Ea = 21.9 ± 0.8 kcal/mol

N=C(O)[C:2](F)=[CH2:1].NCC([PH2:3])=[S:4]>>N=C(O)[C:2](F)([CH3:1])[S:4]C(CN)=[PH:3]
broken P3–H5; formed C1–H5, C2–S4
Ea = 28.4 ± 0.8 kcal/mol

O=[C:1]1C=CC=C[CH:2]1OC(F)(F)F>>O=[C:1]=C/C=C\C=[CH:2]\OC(F)(F)F
broken C1–C2
Ea = 35.8 ± 0.8 kcal/mol

O=C1[CH:1]=CC=C[CH:2]1OC(F)(F)F>>O=C1[CH2:1]C=CC=[C:2]1OC(F)(F)F
broken C2–H3; formed C1–H3
Ea = 41.7 ± 0.9 kcal/mol

FC(F)(F)O[CH:2]1C=CC=CC1=[O:1]>>FC(F)(F)O[c:2]1ccccc1[OH:1]
broken C2–H3; formed O1–H3
Ea = 61.4 ± 0.9 kcal/mol

O=C1[CH:1]=[CH:2][CH:3]=C[CH:4]1OC(F)(F)F>>O=C1[C@@H:1]2[CH2:2][C@@H:3]2C=[C:4]1OC(F)(F)F
broken C4–H5; formed C1–C3, C2–H5
Ea = 84.9 ± 0.9 kcal/mol

CP1C(F)[CH:2]=[CH:1]1.N#C/[C:3](F)=C/[OH:4]>>CP1[C@@H](F)[C@H:2]([C@@:3](F)(C#N)C=[O:4])[CH2:1]1
broken O4–H5; formed C1–H5, C2–C3
Ea = 30.6 ± 0.9 kcal/mol

CP1C(F)[CH:2]=[CH:1]1.O/[CH:4]=C(\F)C#[N:3]>>CP1[C@@H](F)[C@@H:2]2[C@H:1]1[N:3]=C=C(F)[C@@H:4]2O
formed C1–N3, C2–C4
Ea = 39.1 ± 0.9 kcal/mol

CC[CH:1]([CH:2]=O)[CH2:3]OC>>CC/[CH:1]=[CH:3]/OC.O=[CH2:2]
broken C1–C2, C3–H4; formed C2–H4
Ea = 69.5 ± 0.3 kcal/mol

COC[CH:2]([CH2:1]C)[CH:3]=O>>COC/[CH:2]=[CH:1]\C.O=[CH2:3]
broken C1–H4, C2–C3; formed C3–H4
Ea = 73.6 ± 0.3 kcal/mol

COC[CH:2]([CH2:1]C)[CH:3]=O>>COC/[CH:2]=[CH:1]/C.O=[CH2:3]
broken C1–H4, C2–C3; formed C3–H4
Ea = 74.8 ± 0.4 kcal/mol

COCC(C[CH3:1])[CH:2]=[O:3]>>COC[C@@H]1C[CH2:1][C@H:2]1[OH:3]
broken C1–H4; formed C1–C2, O3–H4
Ea = 88.6 ± 0.3 kcal/mol

CCC(C=O)[CH2:1][O:2][CH3:3]>>CCC(C=O)[CH3:1].[O:2]=[CH2:3]
broken C1–O2, C3–H4; formed C1–H4
Ea = 89.0 ± 2.0 kcal/mol

COC[CH:2]([CH2:1]C)[CH:3]=O>>COC[CH:2]=[C:3]=O.C[CH3:1]
broken C1–C2, C3–H4; formed C1–H4
Ea = 91.0 ± 2.0 kcal/mol